Calculated relative energies of isomers, kcal/mol (gas phase, electronic energies; best shapes found; machine-learned potential)

C=C(C#N)OCBr  0
C=C1[C]NC(Br)O1  26 ± 1
C=[O+][C-](C#N)CBr  40 ± 1
C[C-](C#N)/[O+]=C/Br  43 ± 2
N=C1C=C1OCBr  46 ± 1